Addition, calculated (gas phase, no zero-point energy; relative to separate molecules; closed-shell steps only; ±4 kJ/mol)

(barrier, reaction energy; kJ/mol)
- CC#CSCC.O=C[SiH2]Cl → CCS[C][C@@H](C)[Si@H](Cl)C=O: 148, -14
- N=Nc1nc(=N)o[nH]1.OC#C[SiH3] → N=c1o[nH]/c(=N/N)n1[SiH2]C#CO: 102, -221
- C=C(ON)OP.N=CC(Cl)CS → CC(N/C=C(/Cl)CS)(ON)OP: 158, -101
- C=CCC1CO1.CN(N)C1CN1 → CN(NCCC[C@@H]1CO1)[C@H]1CN1: 234, -74
- CNC1=NCS1.S=CN1CS1 → CNC1(SCN2CS2)N=CS1: 154, -37
- NC/C=C/CF.O=C1[C@H]2P[C@@H]12 → N/C=C/[C@@H](CF)[C@]1(O)[C@@H]2P[C@@H]21: 172, -90